Addition, calculated barrier and reaction energy (gas phase, electronic energies; relative to separate molecules; closed-shell steps only; machine-learned potential, ±0.7 kcal/mol)

barrier, reaction energy in kcal/mol
NCC(=O)O.c1ccoc1 | NCC(=O)OC1C=COC1 | 40 | +3
Br.O=C(O)Cc1ccc(F)cc1 | O=C(O)CC1=CC=C(F)CC1Br | 40 | +8
NCC(=O)O.c1c[nH]cn1 | NCC(O)(O)n1ccnc1 | 51 | -2
BO.NCCC(=O)O | NCCC(O)OBO | 15 | -40
C#CCCC(=O)O.NN | C=C(CCC(=O)O)NN | 68 | -40
C1=CCC=C1.O=C(O)CO | O/C=C(/O)OC1CC=CC1 | 48 | +15